Calculated relative energies of isomers, kJ/mol (gas phase, electronic energies; best shapes found)

| isomer | energy |
|---|---|
| C#CCC(C=O)/C=C/c1ccco1 | 0 |
| O=C[C@H]1C=C=C[C@@H](c2ccco2)C1 | 43 ± 2 |
| C1=COCC(/C=C/c2ccco2)C=1 | 104 ± 2 |
| O[C@H]1C=C=C[C@H]1/C=C/c1ccco1 | 182 ± 9 |

| isomer | energy |
|---|---|
| C=C/C=C/C(C=O)CCl | 0 |
| C=C/C=C/C(=C/O)CCl | 9 ± 3 |
| C=C[C@H]1C[C@]1(C=O)CCl | 26 ± 3 |
| C/C=C\[C@H]1[C@H](Cl)[C@@H]1C=O | 38 ± 3 |
| C/C=C\[C@H]1C(=O)[C@@H]1CCl | 84 ± 3 |
| C=C=C[C@H]1[C@@H](O)[C@@H]1CCl | 130 ± 3 |

| isomer | energy |
|---|---|
| O/C=C(\C=C\Cl)c1cccs1 | 0 |
| O=CC(/C=C/Cl)c1cccs1 | 1 ± 3 |
| O=C[C@]1(c2cccs2)C[C@H]1Cl | 7 ± 3 |
| O=C[C@]1(c2cccs2)C[C@@H]1Cl | 16 ± 3 |
| O=C[C@H]1/C(=C/Cl)[C@]12C=CCS2 | 145 ± 3 |

| isomer | energy |
|---|---|
| CSc1cscc1N | 0 |
| CSC1C(=S)C=C1N | 114 ± 2 |
| CSC1=CC(=S)C1N | 143 ± 2 |
| CSC(=C=N)C1CS1 | 176 ± 2 |
| CSC1=C(N)[C@H]2S[C@@H]12 | 210 ± 2 |
| CS[C@@]12S[C@@H]1C=C2N | 221 ± 2 |

| isomer | energy |
|---|---|
| O=C[C@H]1C[C@@H](CF)NC1=O | 0 |
| NC(=O)C(C=O)/C=C/CF | 70 ± 3 |
| N=C1O[C@H](CF)C[C@H]1C=O | 71 ± 3 |
| N=C1O[C@H](O)[C@@H]1/C=C/CF | 168 ± 3 |

| isomer | energy |
|---|---|
| CC/C(C(C)=O)=C(\N)CO | 0 |
| CCC(/C(N)=C/O)=C(\C)O | 43 ± 3 |
| CCC1=C(C)OC1(N)CO | 90 ± 3 |

| isomer | energy |
|---|---|
| O=CC(CCl)C1C=CC=C1 | 0 |
| C=C1CC1/C=C(/C=O)CCl | 131 ± 3 |
| C#CC/C=C/C(C=O)CCl | 144 ± 3 |
| C#CC/C=C/C(=C/O)CCl | 152 ± 3 |
| O=CC(/C=C/C1C=C1)CCl | 217 ± 3 |

| isomer | energy |
|---|---|
| C#CC1=C(C=C)C/1=C\F | 0 |
| C=C=C=C(C#CF)C=C | 8 ± 3 |
| C=CC1=C=C(F)CC#C1 | 119 ± 3 |

| isomer | energy |
|---|---|
| CC[C@H]1C[C@@H](C=O)CO1 | 0 |
| CCC1CC(CO)=CO1 | 29 ± 2 |
| CC/C=C\C(C=O)CO | 57 ± 2 |
| CCC[C@H]1OC[C@H]1C=O | 85 ± 2 |
| CC/C=C\[C@H]1CO[C@H]1O | 101 ± 2 |
| C/C=C/[C@H]1[C@@H](O)[C@@H]1CO | 117 ± 2 |
| C/C=C\[C@H]1[C@@H](O)[C@H]1CO | 119 ± 2 |

| isomer | energy |
|---|---|
| C=CC/C=C/CC=O | 0 |
| C=CCC1C=CCO1 | 1 ± 1 |
| C[C@H]1C[C@H]1/C=C\C=O | 9 ± 1 |
| O=CC[C@H]1C[C@@H]2C[C@H]12 | 44 ± 1 |
| C=C/C=C/[C@H]1C[C@H]1O | 50 ± 1 |
| C=C/C=C\[C@H]1C[C@H]1O | 55 ± 1 |